[R]C(C=C)OC=CC(F)F ([3,3] sigmatropic shift): computed barriers for 6 substituents R (gas phase, electronic energies; lowest routes found; ±0.8 kcal/mol)

R = methylthio: C=CC(O/C=C/C(F)F)SC → CS/C=C/CC(C=O)C(F)F

| R | barrier (kcal/mol) | reaction energy (kcal/mol) |
|---|---|---|
| amino | 24 | -14 |
| methylthio | 27 | -17 |
| H | 30 | -18 |
| difluoromethyl | 30 | -18 |
| 4-(trifluoromethyl)phenyl | 32 | -19 |
| dihydroxyboryl | 34 | -16 |